Lowest calculated barriers found (electronic energies, gas phase; reactants and products apart; closed-shell steps only)

CONCC1=C(C=C=C=O)N1
* CONCC1=NC/1=C\C=C=O, barrier 96 ± 3 kJ/mol, reaction energy -146 ± 3 kJ/mol  ([1,5] hydrogen shift)
* CON/C=C1/NC12C=C2C=O, barrier 202 ± 3 kJ/mol, reaction energy 15 ± 3 kJ/mol
* CO.N=CC1=C(C=C=C=O)N1, barrier 215 ± 3 kJ/mol, reaction energy -86 ± 3 kJ/mol  (loss of methanol)
* CONCC1=NC1C=C=C=O, barrier 316 ± 9 kJ/mol, reaction energy -127 ± 3 kJ/mol  ([1,3] hydrogen shift)

---

C=CC(=O)C(C)COC
* COCC(C)C1=CCO1, barrier 227 ± 2 kJ/mol, reaction energy 108 ± 2 kJ/mol  (ring closure (ring of 4))
* C=C/C(O)=C(/C)COC, barrier 295 ± 2 kJ/mol, reaction energy 38 ± 2 kJ/mol  ([1,3] hydrogen shift)
* C=C=C(O)C(C)COC, barrier 302 ± 2 kJ/mol, reaction energy 102 ± 2 kJ/mol  ([1,3] hydrogen shift)
* C=CC=O.C=CCOC, barrier 374 ± 2 kJ/mol, reaction energy 127 ± 2 kJ/mol

---

CCN(C=C=COC)C(C)C
* C#CCN(CC)C(C)C.C=O, barrier 225 ± 3 kJ/mol, reaction energy 81 ± 3 kJ/mol  (loss of formaldehyde)
* CO[C@H]1C=CN(C(C)C)[C@@H]1C, barrier 433 ± 3 kJ/mol, reaction energy -127 ± 3 kJ/mol

---

CCC1=CC=CC1(C)O
* CCC1(C)C=CC=C1O, barrier 179 ± 2 kJ/mol, reaction energy -9 ± 2 kJ/mol  ([1,5] shift of a group)
* CCC1(O)C=CC=C1C, barrier 192 ± 2 kJ/mol, reaction energy -1 ± 2 kJ/mol  ([1,5] shift of a group)
* CCC1=C(O)C(C)C=C1, barrier 194 ± 2 kJ/mol, reaction energy -11 ± 2 kJ/mol  ([1,5] shift of a group)
* CC[C@]12C=CC[C@@]1(C)O2, barrier 266 ± 2 kJ/mol, reaction energy 39 ± 2 kJ/mol
* CC[C@H]1C=C[C@@H]2O[C@]12C, barrier 290 ± 2 kJ/mol, reaction energy 57 ± 2 kJ/mol
* CC[C@]12CC=C[C@@]1(C)O2, barrier 298 ± 2 kJ/mol, reaction energy 39 ± 2 kJ/mol
* C/C=C1\C=CCC1(C)O, barrier 306 ± 2 kJ/mol, reaction energy -13 ± 2 kJ/mol  ([1,5] hydrogen shift)
* CCC1=CC[C@H]2O[C@@]12C, barrier 319 ± 2 kJ/mol, reaction energy 45 ± 2 kJ/mol
* C=C/C=C(/CC)C(C)=O, barrier 359 ± 9 kJ/mol, reaction energy 15 ± 2 kJ/mol

---

C#C/C(=C/Cl)C(=O)OC
* C=C1COC(=O)/C1=C\Cl, barrier 293 ± 9 kJ/mol, reaction energy -134 ± 3 kJ/mol
* COC1=C2C(=CO1)C2Cl, barrier 308 ± 3 kJ/mol, reaction energy 213 ± 3 kJ/mol

---

CSN1C=C1.OCC(Cl)Br
* CSN1C[C@H]1OC[C@@H](Cl)Br, barrier 153 ± 3 kJ/mol, reaction energy -224 ± 3 kJ/mol  (addition)

---

CCC1(C2NCCCS2)CC1
* C=CCSC(N)C1(CC)CC1, barrier 315 ± 3 kJ/mol, reaction energy 77 ± 3 kJ/mol
* C=NC(SCC)C1(CC)CC1, barrier 447 ± 3 kJ/mol, reaction energy 73 ± 3 kJ/mol

---

CSC(=N)/C(C)=C(/C)N
* CS/C(N)=C(\C)C(C)=N, barrier 39 ± 3 kJ/mol, reaction energy 17 ± 3 kJ/mol  ([1,5] hydrogen shift)

---

CC(C)C1=CCCCN1C
* C=C.C=C/C(=N/C)C(C)C, barrier 252 ± 3 kJ/mol, reaction energy 168 ± 3 kJ/mol  (retro-[4+2] cycloaddition)
* CC(C)C1=NCCCC1C, barrier 301 ± 9 kJ/mol, reaction energy -43 ± 3 kJ/mol  ([1,3] shift of a group)
* CC(C)=C1[CH-]CCC[NH+]1C, barrier 334 ± 3 kJ/mol, reaction energy 250 ± 3 kJ/mol  ([1,3] hydrogen shift)

---

CC/C(N)=C/NC(CC)CC
* CC.CC/C=N/C=C(\N)CC, barrier 357 ± 9 kJ/mol, reaction energy 42 ± 3 kJ/mol  (loss of ethane)

---

C/C(O)=C/N.NCC(N)CBr
* C[C@](O)(CN)N[C@H](CN)CBr, barrier 278 ± 3 kJ/mol, reaction energy -51 ± 3 kJ/mol  (addition)

---

C#CCNCN.CC(N)=O
* CC(N)(O)C=C=CNCN, barrier 184 ± 3 kJ/mol, reaction energy -16 ± 3 kJ/mol  (addition)
* C=C(N)OC(=C)CNCN, barrier 193 ± 3 kJ/mol, reaction energy -18 ± 3 kJ/mol  (addition)
* CC(=N)OC/C=C/NCN, barrier 277 ± 3 kJ/mol, reaction energy -90 ± 3 kJ/mol
* C.C#CCNCNC(N)=O, barrier 321 ± 3 kJ/mol, reaction energy -44 ± 3 kJ/mol